Computed barriers and reaction energies (gas phase, electronic energies; relative to separate molecules; from a machine-learned potential, ±3 kJ/mol)

C[C:1]1=[N:2]NC1N.SC1C(=[CH2:3])[NH:4]1>>C[C@@:1]1([CH2:3]C2=[N:4][C@@H]2S)[C@@H](N)N[NH:2]1
broken N4–H5; formed C1–C3, N2–H5
activation energy 93 kJ/mol; ΔE -96 kJ/mol

NC1N[N:2]=C1[CH3:1].SC1N[C:4]1=[CH2:3]>>N[C@H]1N[N:2]([C@@:4]2([CH3:3])N[C@@H]2S)C1=[CH2:1]
broken C1–H5; formed N2–C4, H5–C3
activation energy 143 kJ/mol; ΔE -112 kJ/mol